Calculated reactions (gas phase, electronic energies; reactants and products apart; ±0.5 kcal/mol)

CP(CBr)[CH3:1].O[BH2:2]>>CP(CBr)[CH2:1][BH:2]O.[H:3][H:4]
broken C1-H3, B2-H4; formed C1-B2, H3-H4
ΔE = 0.0 kcal/mol   barrier 43.5 kcal/mol

CP(C)[CH2:1]Br.O[BH2:2]>>CP(C)[CH:1](Br)[BH:2]O.[H:3][H:4]
broken C1-H3, B2-H4; formed C1-B2, H3-H4
ΔE = -1.5 kcal/mol   barrier 44.6 kcal/mol

B[OH:3].C[P:1](CBr)[CH3:2]>>B[O:3][P:1](C)CBr.[CH4:2]
broken P1-C2, O3-H4; formed P1-O3, C2-H4
ΔE = -7.0 kcal/mol   barrier 73.7 kcal/mol